Isomers, calculated energies in eV (electronic energies, gas phase; best shapes found; ±0.02 eV)

isomer,energy
CCC1=C(C)[C@H](F)[C@@H](C)N1,0.00
C=CC(F)/C(C)=C(\N)CC,0.80
CCC(=N)[C@]1(C)[C@H](C)[C@H]1F,0.91

---

isomer,energy
CO[SiH2]C(C)C#CN,0.00
COC(N)=C=C(C)[SiH3],1.27
COC(C)([SiH3])C=C=N,1.28
COC(C)([SiH3])C#CN,1.79

---

isomer,energy
BOCC(/C=N/C)CS,0.00
BSCC(/C=N/C)CO,0.35
C/N=C1\[BH2-][SH+]CC1CO,0.68
CNC1=C(CO)C[SH+][BH2-]1,0.88

---

isomer,energy
C[C@H]1SN(N)[C@@H]1N,0.00
C=CC(N)N(N)S,0.28
C=CC(N)N([NH3+])[S-],1.09

---

isomer,energy
C=C(S)/C=C/C=S,0.00
C=C(S)/C=C\C=S,0.15
C=C1S[C@H]1[C@H]1CS1,0.41
CC(=S)[C@H]1[C@H]2S[C@H]21,1.23
C=C(S)[C@H]1[C@H]2S[C@H]21,1.36

---

isomer,energy
CCC(=O)C(F)Cl,0.00
C/C=C(/O)C(F)Cl,0.45
CC/C(O)=C(\F)Cl,0.51